Computed reactions, easiest found (gas phase, electronic energies; products apart; ±1.8 kJ/mol)

# CC(=O)SC[SiH3]

| product | barrier (kJ/mol) | reaction energy (kJ/mol) |
|---|---|---|
| CC1O[SiH2]CS1 | 206 | -112 |
| C1[SiH2]S1.CC=O | 239 | 73 |
| CC(=S)OC[SiH3] | 254 | 71 |
| C=C(O)SC[SiH3] | 298 | 92 |
| C=[SiH2].CC(O)=S | 299 | 191 |
| CC=O.[SiH3]C=S | 504 | 166 |